Computed reactions and their energies (gas phase, electronic energies; products apart; closed-shell steps only; machine-learned potential, ±3 kJ/mol)

Reactions of CC[C@@H](C)[C@@H](Br)C(C)C

| product | reaction energy (kJ/mol) | kind |
|---|---|---|
| Br.CCC(C)C=C(C)C | 79 | loss of hydrogen bromide |
| Br.CC/C(C)=C/C(C)C | 83 | loss of hydrogen bromide |
| CC[C@H](C(C)C)[C@@H](C)Br | 21 |  |
| C=CCC.CC(C)CBr | 104 |  |

* * *

Reactions of C/N=C(\C)N(S)CO

| product | reaction energy (kJ/mol) | kind |
|---|---|---|
| C=O.CN/C(C)=N/S | 70 | loss of formaldehyde |
| C=O.CN/C(C)=N\S | 89 | loss of formaldehyde |
| C/N=C(\C)NS.C=O | 93 | loss of formaldehyde |
| C=C(NC)[NH+]([S-])CO | 75 |  |
| C.C=O.CN=C=NS | 180 |  |

* * *

Reactions of O=C1C2=CN(S)[C@@]2(O)[Si@H]2O[C@@H]12

| product | reaction energy (kJ/mol) | kind |
|---|---|---|
| O=C1C(/C=N/S)=C(O)[Si@H]2O[C@@H]12 | -156 | ring opening |

* * *

Reactions of [BH3-]/[O+]=C\CC(=O)O

| product | reaction energy (kJ/mol) | kind |
|---|---|---|
| BO/C=C/C(=O)O.[H][H] | -42 | loss of hydrogen |
| BOC=C.O=C=O.[H][H] | -53 |  |
| [BH3-][OH+]C1CC(=O)O1 | 51 |  |
| [BH3-]O/C=C/C(O)=[OH+] | 39 | [1,3] hydrogen shift |

* * *

Reactions of ClC#C[C@@H]1CN2C[C@@H]12

| product | reaction energy (kJ/mol) | kind |
|---|---|---|
| C[C@@H]1N=C[C@H]1C#CCl | -77 |  |
| ClC1=C2[C@H]3CN1C[C@@H]23 | 71 |  |

* * *

Reactions of CB(CO)C(=C=CCO)C=O

| product | reaction energy (kJ/mol) | kind |
|---|---|---|
| CB1C[OH+]C(=C/CO)/C1=C/[O-] | 91 | ring closure (ring of 5) |
| CB(C[OH2+])/C(C#CCO)=C\[O-] | 169 |  |

* * *

Reactions of C[SiH2]CC(=C=O)C(Cl)ON

| product | reaction energy (kJ/mol) | kind |
|---|---|---|
| C[SiH2]C/C(=C/ON)C(=O)Cl | -46 | [1,3] shift of a group |
| C[SiH2]C[C@@H]1C(=O)NO[C@@H]1Cl | -118 |  |
| C[Si@@H]1C[C@H]([C@@H](Cl)ON)C1=O | -29 |  |

* * *

Reactions of C/N=C(/C)C1=CC1

| product | reaction energy (kJ/mol) | kind |
|---|---|---|
| C=NC(C)=C1CC1 | -49 | [1,5] hydrogen shift |
| C=NC(C)=C=CC | -69 |  |
| C=[NH+][C-](C)C1=CC1 | 87 | [1,2] hydrogen shift |

* * *

Reactions of CC(=O)C(=O)N(C)CS

| product | reaction energy (kJ/mol) | kind |
|---|---|---|
| C/N=C(/O)C(C)=O.C=S | 153 |  |
| CN1CSC(C)(O)C1=O | -37 |  |
| CC(=O)C(=O)[NH+](C)C[S-] | 113 | [1,3] hydrogen shift |
| C=NC.CC(=O)C(=O)S | 115 |  |
| C=S.CNC(=O)C(C)=O | 75 |  |
| CC(=O)/C(O)=[N+](/C)C[S-] | 173 | [1,5] hydrogen shift |
| C.CN1CSC(=O)C1=O | -8 | loss of methane |

* * *

Reactions of CC[C@@H]1N(C)N1[C@@H](C)O

| product | reaction energy (kJ/mol) | kind |
|---|---|---|
| CC=O.CCC1NN1C | 59 | loss of acetaldehyde |
| C=N[C@@H](CC)N[C@@H](C)O | -121 |  |
| C=CN1C(CC)N1C.O | 76 | loss of water |
| C/C=C\N(C)NC(C)O | -8 |  |

* * *

Reactions of C=C1CSC(C)N1

| product | reaction energy (kJ/mol) | kind |
|---|---|---|
| C=C(CS)/N=C/C | 48 |  |
| C=CNC(=C)CS | 65 |  |
| C=C(CS)/N=C\C | 57 |  |
| C=CSCC(C)=N | 40 |  |
| CC1=NC(C)SC1 | -49 | [1,3] hydrogen shift |
| CC([S-])[NH+]=C1CC1 | 237 | [1,5] shift of a group |
| C=CSCC(=C)N | 52 |  |
| C=C(C)NC(C)=S | -6 |  |
| C=C1CSCCN1 | 2 |  |

* * *

Reactions of CC1=C(NO)CCC1=O

| product | reaction energy (kJ/mol) | kind |
|---|---|---|
| CC1=C(NO)CC=C1O | 83 | [1,3] hydrogen shift |
| C/C=C(/CC=C=O)NO | 144 |  |